Loss of acetaldehyde: 10 computed examples (gas phase, no zero-point energy; products apart; closed-shell steps only; machine-learned potential)

barrier, reaction energy in kJ/mol
CC(O)OC(Cl)=C=C[SiH3]>>CC=O.OC(Cl)=C=C[SiH3]  192 ± 3  +58 ± 3
CCP(Cl)C(C)=O>>C/C=P\Cl.CC=O  446 ± 2  +110 ± 2
C=C(F)C(=N)OCC>>CC(F)=C=N.CC=O  320 ± 2  +147 ± 2
C=C1C[C@]1(C)[C@@H](C)O>>CC1=C(C)C1.CC=O  226 ± 1  +106 ± 1
CC(O)OC(Cl)=C=C[SiH3]>>CC=O.O=C(Cl)/C=C\[SiH3]  105 ± 3  -79 ± 3
CC#CC(C=S)OCC>>CC=C=CC=S.CC=O  187 ± 3  -10 ± 3
CNCCC(C)(N)C(C)=O>>C=C(N)CCNC.CC=O  355 ± 3  +103 ± 3
C=CC(=O)NC(C)O>>C=CC(=N)O.CC=O  129 ± 2  +111 ± 2
C/C=C(/F)CC(C)=O>>C=CC(=C)F.CC=O  278 ± 2  +114 ± 2
C=C1C[C@]1(C)[C@@H](C)O>>C=C1CC1C.CC=O  365 ± 1  +71 ± 1